Calculated reactions, lowest barriers found (gas phase, no zero-point energy; products apart, ions in contact)

**C[CH+]C(C)CC#N**
* CC1CCCC#[N+]1, Ea = 13.0 ± 0.5 kcal/mol, reaction energy -15.7 ± 0.5 kcal/mol
* C=C=[N+]=CC(C)C, Ea = 38.2 ± 0.5 kcal/mol, reaction energy -4.9 ± 0.5 kcal/mol
* CC1=[N+]=CCC1C, Ea = 82.5 ± 0.6 kcal/mol, reaction energy -24.8 ± 0.5 kcal/mol
* CC#CC.CC#[NH+], Ea = 115.9 ± 0.5 kcal/mol, reaction energy -0.7 ± 0.5 kcal/mol
**CC(N)(S)CC#CO**
* CC([NH3+])([S-])CC#CO, Ea = 33.3 ± 0.6 kcal/mol, reaction energy +19.2 ± 0.6 kcal/mol
* C=C=CO.CC(N)=S, Ea = 41.2 ± 0.6 kcal/mol, reaction energy +0.3 ± 0.6 kcal/mol
* C[C@]1(N)C[C@H]([C]O)S1, Ea = 44.9 ± 2.1 kcal/mol, reaction energy +11.6 ± 0.6 kcal/mol
* C=C=CO.CC(=N)S, Ea = 52.4 ± 0.6 kcal/mol, reaction energy +10.4 ± 0.6 kcal/mol
**O=C=C1B[C@H]2O[C@@H]12**
* O=C=C=CC1BO1, Ea = 13.4 ± 0.5 kcal/mol, reaction energy -16.6 ± 0.5 kcal/mol
* O=C=C1BCC1=O, Ea = 45.7 ± 2.1 kcal/mol, reaction energy -43.2 ± 0.5 kcal/mol